Computed reactant, transition state and product (gas phase, electronic energies; from a machine-learned potential, ±0.4 kcal/mol)

FCSC[SiH3] → C=[S+][CH2-].F[SiH3]

12
reactant, positions in Å
C 0.86 -1.61 0.35
S 1.73 -0.15 -0.16
C 0.53 1.14 0.24
F -0.09 -2.03 -0.58
Si -1.20 0.94 -0.47
H 0.33 -1.45 1.29
H 1.59 -2.40 0.46
H 0.96 2.05 -0.19
H 0.49 1.29 1.32
H -1.93 2.20 -0.22
H -1.13 0.70 -1.92
H -1.91 -0.15 0.20

12
transition state, 38.7 kcal/mol above the reactant
C 1.10 -1.47 0.54
S 1.90 -0.14 0.06
C 0.60 1.07 0.20
F -0.44 -1.17 -0.89
Si -1.14 0.50 -0.49
H 0.21 -1.41 1.14
H 1.58 -2.43 0.41
H 0.95 1.95 -0.34
H 0.47 1.35 1.25
H -1.63 1.90 -0.13
H -1.39 0.59 -1.94
H -1.99 -0.21 0.50

12
product, +9.2 kcal/mol relative to the reactant
C 1.54 -1.47 -0.03
S 2.03 0.07 -0.22
C 1.27 1.14 0.75
F -1.53 -0.48 0.79
Si -1.92 0.37 -0.50
H 0.79 -1.77 0.68
H 2.04 -2.18 -0.67
H 1.60 2.16 0.64
H 0.55 0.85 1.50
H -1.99 1.79 -0.12
H -0.91 0.14 -1.54
H -3.24 -0.10 -0.95

Bond lengths, start to saddle to product (Å; atoms in order): C1–F4 1.39, 2.12, 3.33; C3–Si5 1.88, 1.95, 3.52; F4–Si5 3.17, 1.86, 1.60